Calculated relative energies of isomers, kcal/mol (electronic energies, gas phase; best shapes found; from a machine-learned potential, ±0.6 kcal/mol)

isomer,energy
N#C/C=C/C(F)N=C=S,0.0
N#CC(/C=C\F)N=C=S,8.3
N#CS[C@H]1[C@@H](F)[C@@H]1C#N,18.0

---

isomer,energy
O=C(O)CC1OCCO1,0.0
O=C(O)C1COCCO1,6.4
C=C(OCCO)C(=O)O,12.2
C=COCC(O)C(=O)O,12.9
C=COC(CO)C(=O)O,15.7
OC1(O)[C@H]2CO[C@@H]1CO2,22.2
O=CCOCC=C(O)O,29.5

---

isomer,energy
CN/C=C(Cl)/C=N/N,0.0
CN/C=C(Cl)\C=N/N,0.8
CN1CC(Cl)C=NN1,10.8
CNC/C(Cl)=C\N=N,12.8
CNCC1(Cl)C=NN1,20.1
C=C(Cl)/C=N\NNC,28.8

---

isomer,energy
C=C(CN)C(=S)CC,0.0
C=C1CNC1(S)CC,13.2
CCC1=C(CS)CN1,14.5

---

isomer,energy
O=C1NCC1(Cl)C#CBr,0.0
OC1=NCC1(Cl)C#CBr,15.3
O=CN1CC1(Cl)C#CBr,20.2
C=[NH+]/C([O-])=C(/Cl)C#CBr,24.8

---

isomer,energy
CN/N=C(/C)C(N)=O,0.0
CC(C)(N=N)C(N)=O,0.7
COC(=N)/C(C)=N/N,17.2
CO/C(N)=C(/C)N=N,32.6